Computed reactions and their energies (gas phase, electronic energies; ±0.02 eV)

N[CH:1]1C(F)=C(O)[S:2]1 → N/[CH:1]=C(\F)C(O)=[S:2] (ring opening): broken C1–S2; ΔE -1.03 eV